Computed reactions, easiest found (electronic energies, gas phase; products apart; closed-shell steps only; machine-learned potential)

Reactant: C[C@@](O)(Br)[C@](C)(N)ON
Product: Br.CC(=O)C(C)(N)ON
Barrier: 1.41 ± 0.03 eV
Reaction energy: 0.55 ± 0.03 eV

Reactant: O=CC1COCN1
Product: O=[C-]C1COC[NH2+]1
Barrier: 2.60 ± 0.02 eV
Reaction energy: 2.59 ± 0.02 eV

Reactant: O=CC1COCN1
Product: C=NC(C=O)CO
Barrier: 2.88 ± 0.02 eV
Reaction energy: 0.34 ± 0.02 eV

Reactant: O=CC1COCN1
Product: C1=NCOC1.[C-]#[O+].[H][H]
Barrier: 3.01 ± 0.02 eV
Reaction energy: 1.17 ± 0.02 eV

Reactant: O=CC1COCN1
Product: O/C=C1\COCN1
Barrier: 3.09 ± 0.02 eV
Reaction energy: 0.36 ± 0.02 eV

Reactant: O=CC1COCN1
Product: O[C@@H]1[C@@H]2COCN12
Barrier: 3.28 ± 0.02 eV
Reaction energy: 2.74 ± 0.02 eV

Reactant: O=CC1COCN1
Product: C=C(C=O)NCO
Barrier: 3.31 ± 0.02 eV
Reaction energy: -0.17 ± 0.02 eV

Reactant: O=CC1COCN1
Product: O=CC1[CH-]OC[NH2+]1
Barrier: 3.59 ± 0.02 eV
Reaction energy: 2.88 ± 0.02 eV

Reactant: O=CC1COCN1
Product: O=CC1COC=N1.[H][H]
Barrier: 4.16 ± 0.02 eV
Reaction energy: 0.80 ± 0.02 eV

Reactant: O=CC1COCN1
Product: COC/N=C\C=O
Barrier: 4.77 ± 0.02 eV
Reaction energy: 0.81 ± 0.02 eV

Reactant: CS(=O)CC(N)O
Product: CS(=O)CC=O.N
Barrier: 1.71 ± 0.02 eV
Reaction energy: 0.68 ± 0.02 eV

Reactant: CS(=O)CC(N)O
Product: NC=O.[CH2-][S+](C)O
Barrier: 1.85 ± 0.02 eV
Reaction energy: 1.33 ± 0.02 eV

Reactant: CS(=O)CC(N)O
Product: C[S+](O)[CH-]C(N)O
Barrier: 2.23 ± 0.02 eV
Reaction energy: 1.30 ± 0.02 eV

Reactant: CS(=O)CC(N)O
Product: [CH2-][S+](O)CC(N)O
Barrier: 2.38 ± 0.02 eV
Reaction energy: 1.32 ± 0.02 eV

Reactant: CS(=O)CC(N)O
Product: CS(=O)CC=N.O
Barrier: 2.58 ± 0.02 eV
Reaction energy: 0.71 ± 0.02 eV

Reactant: CS(=O)CC(N)O
Product: CS(=O)/C=C/N.O
Barrier: 2.63 ± 0.02 eV
Reaction energy: 0.70 ± 0.02 eV

Reactant: C[C@@]12C(=O)CC[C@@H]1[C@@H]2O
Product: CC1=C(O)CCC1C=O
Barrier: 1.91 ± 0.02 eV
Reaction energy: -0.19 ± 0.02 eV

Reactant: C[C@@]12C(=O)CC[C@@H]1[C@@H]2O
Product: C[C@H]1C(=O)CC[C@@H]1C=O
Barrier: 2.24 ± 0.09 eV
Reaction energy: -0.62 ± 0.02 eV

Reactant: C[C@@]12C(=O)CC[C@@H]1[C@@H]2O
Product: C=C1C(=O)CCC1CO
Barrier: 2.66 ± 0.02 eV
Reaction energy: -0.13 ± 0.02 eV

Reactant: C[C@@]12C(=O)CC[C@@H]1[C@@H]2O
Product: CC1(C=O)CCCC1=O
Barrier: 3.16 ± 0.02 eV
Reaction energy: -0.65 ± 0.02 eV

Reactant: C[C@@]12C(=O)CC[C@@H]1[C@@H]2O
Product: C[C@@]12C(O)=CC[C@@H]1[C@@H]2O
Barrier: 3.20 ± 0.02 eV
Reaction energy: 0.62 ± 0.02 eV

Reactant: C[C@@]12C(=O)CC[C@@H]1[C@@H]2O
Product: CC1=C(O)CC=CC1O
Barrier: 3.72 ± 0.02 eV
Reaction energy: -0.05 ± 0.02 eV

Reactant: COC(O)(N=N)OC
Product: CO.COC(=O)N=N
Barrier: 1.92 ± 0.02 eV
Reaction energy: 0.26 ± 0.02 eV

Reactant: COC(O)(N=N)OC
Product: C=O.CO/C(O)=N\N
Barrier: 2.01 ± 0.02 eV
Reaction energy: 0.39 ± 0.02 eV

Reactant: COC(O)(N=N)OC
Product: CO.CO[C]O.N#N
Barrier: 2.11 ± 0.03 eV
Reaction energy: -0.20 ± 0.02 eV

Reactant: OC1CCSOC1
Product: O=CC(O)CCS
Barrier: 2.93 ± 0.09 eV
Reaction energy: -0.34 ± 0.02 eV

Reactant: OC1CCSOC1
Product: OCC(O)CC=S
Barrier: 3.02 ± 0.02 eV
Reaction energy: 0.12 ± 0.02 eV

Reactant: OC1CCSOC1
Product: C1=CCSOC1.O
Barrier: 3.23 ± 0.02 eV
Reaction energy: 0.68 ± 0.02 eV

Reactant: OC1CCSOC1
Product: C=C(O)CCSO
Barrier: 3.48 ± 0.02 eV
Reaction energy: 0.33 ± 0.02 eV

Reactant: OC1CCSOC1
Product: O=C1CCSOC1.[H][H]
Barrier: 4.09 ± 0.02 eV
Reaction energy: 1.11 ± 0.02 eV

Reactant: OC1CCSOC1
Product: COSCCC=O
Barrier: 4.17 ± 0.02 eV
Reaction energy: 0.57 ± 0.02 eV

Reactant: OC1CCSOC1
Product: CCSOCC=O
Barrier: 4.22 ± 0.02 eV
Reaction energy: 0.63 ± 0.02 eV

Reactant: CC(N)(O)c1ccc(Cl)cc1
Product: CC(=O)c1ccc(Cl)cc1.N
Barrier: 1.73 ± 0.03 eV
Reaction energy: 0.21 ± 0.03 eV

Reactant: CC(N)(O)c1ccc(Cl)cc1
Product: CC(=N)c1ccc(Cl)cc1.O
Barrier: 2.29 ± 0.03 eV
Reaction energy: 0.41 ± 0.03 eV

Reactant: CC(N)(O)c1ccc(Cl)cc1
Product: CC(N)=O.Clc1ccccc1
Barrier: 3.15 ± 0.03 eV
Reaction energy: -0.07 ± 0.03 eV

Reactant: CC(N)(O)c1ccc(Cl)cc1
Product: C.NC(=O)c1ccc(Cl)cc1
Barrier: 3.34 ± 0.03 eV
Reaction energy: -0.24 ± 0.03 eV

Reactant: CC(N)(O)c1ccc(Cl)cc1
Product: C[C@@]1(O)N[C@@]12C=CC(Cl)=CC2
Barrier: 3.79 ± 0.09 eV
Reaction energy: 1.95 ± 0.03 eV

Reactant: CC(N)(O)c1ccc(Cl)cc1
Product: C.N=C(O)c1ccc(Cl)cc1
Barrier: 4.17 ± 0.03 eV
Reaction energy: 0.26 ± 0.03 eV

Reactant: C=NCC1=[O+]C(C(C)(C)C)C=C1
Product: C=NCC1=CC(C(C)(C)C)C=[O+]1
Barrier: 1.29 ± 0.04 eV
Reaction energy: 0.85 ± 0.04 eV